Calculated barriers (electronic energies, gas phase; closed-shell steps only; from a machine-learned potential, ±0.6 kcal/mol)

Start: COCN=C=CC=[OH+]

| product | barrier (kcal/mol) |
|---|---|
| C=O.C[OH+]/C=C\C#N | 47.4 |
| C[OH+]CN=C=C=CO | 54.8 |
| COC[N+]#CCC=O | 61.7 |
| C/[O+]=C\C=C=NCO | 74.1 |

Start: CSC1(Br)C=C(Cl)C1

| product | barrier (kcal/mol) |
|---|---|
| C=C(Cl)/C=C(/Br)SC | 34.9 |
| Br.CSC1=CC(Cl)=C1 | 52.0 |
| C=S.ClC1C=C(Br)C1 | 52.1 |

Start: C=NO/C(C)=C(/C)CNC#N

| product | barrier (kcal/mol) |
|---|---|
| CC1=C(C)ONCN(C#N)C1 | 58.2 |
| C=C=C(C)CNC#N.CN=O | 75.3 |